Calculated relative energies of isomers, kcal/mol (gas phase, electronic energies; best shapes found; ±0.5 kcal/mol)

isomer,energy
C/N=C/CCCO,0.0
OCCCC1CN1,14.3
[CH2-]/[NH+]=C/CCCO,36.8